Calculated relative energies of isomers, eV (electronic energies, gas phase; best shapes found; ±0.03 eV)

CC(N)([O-])CC(F)(F)F < CC(N)(O)[CH-]C(F)(F)F < [CH2-]C(N)(O)CC(F)(F)F
0.00, 0.53, 1.22